Partners for C1=CCCC1: lowest computed barriers found (gas phase, no zero-point energy; relative to separate molecules; closed-shell steps only; from a machine-learned potential)

| partner | products | barrier (kcal/mol) | reaction energy (kcal/mol) |
|---|---|---|---|
| trimethylamine | C[C@H]1CCC[C@H]1N(C)C | 78.8 ± 0.6 | -23.8 ± 0.6 |
| 2-methoxybutadiene | COC1=CC[C@H]2CCC[C@H]2C1 | 29.8 ± 0.5 | -41.5 ± 0.4 |
| ammonia | NC1CCCC1 | 57.7 ± 0.4 | -13.6 ± 0.4 |
| hydrogen bromide | BrC1CCCC1 | 28.8 ± 0.4 | -20.8 ± 0.5 |
| acetic acid | CC(=O)OC1CCCC1 | 32.6 ± 0.4 | -15.4 ± 0.4 |
| N,N-dimethylvinylamine | C[C@H]([C@@H]1C=CCC1)N(C)C | 40.7 ± 0.7 | -19.6 ± 0.7 |
| diazomethane | C1C[C@H]2CN=N[C@H]2C1 | 14.8 ± 0.6 | -39.6 ± 0.6 |
| phosphine | PC1CCCC1 | 45.0 ± 0.4 | -22.5 ± 0.4 |
| ozone | C1C[C@H]2OOO[C@H]2C1 | 1.8 ± 1.6 | -61.3 ± 1.8 |
| furan | C1=C[C@@H]2O[C@H]1[C@@H]1CCC[C@@H]12 | 24.5 ± 0.4 | -11.0 ± 0.4 |